Ring closure (ring of 5), calculated barrier and reaction energy (gas phase, no zero-point energy; closed-shell steps only; from a machine-learned potential, ±0.02 eV)

(barrier, reaction energy; eV)
- S=Cc1cccs1 → C1=CC2SC=C1S2: 3.42, 3.31
- NCOC1C=C1 → [CH-]1[C@@H]2OC[NH2+][C@H]12: 1.63, 1.59
- C=CN(C#N)/C(=C/OC)CC → CC[C-]1C(OC)CC=[N+]1C#N: 2.19, 1.06
- O=C(Br)N=C1C=C1 → BrC1=NC2=CC2O1: 1.68, 1.52
- C=C1N(C#CO)C1(Cl)CC → CCC1(Cl)C2=[N+]1[C-]=C(O)C2: 1.88, 0.98